Computed activation energies (gas phase, no zero-point energy; ±3 kJ/mol)

CP[C@@]1(Cl)C(=S)OC[C@@H]1C
→ CC1COC(=S)C1=[PH](C)Cl: barrier 179 kJ/mol
→ C/P=C1\[C@@H](C)CO[C@@]1(S)Cl: barrier 186 kJ/mol
→ C[C@@H](CO)[C@]1(Cl)C(=S)P1C: barrier 271 kJ/mol
→ C=C(C)C(Cl)(PC)C(O)=S: barrier 340 kJ/mol
→ CP[C@@](Cl)(C=S)[C@@H](C)C=O: barrier 348 kJ/mol
→ CC1COC(SCP)=C1Cl: barrier 352 kJ/mol
→ C/C=C\OC(=S)C(Cl)PC: barrier 404 kJ/mol